Computed reactions and their energies (gas phase, no zero-point energy; reactants and products apart; closed-shell steps only)

From CC(=O)CC=C=O.c1ccoc1

| product | reaction energy (kcal/mol) | kind |
|---|---|---|
| C[C@]12C[C@H](C(=O)O1)[C@H]1OC=C[C@H]12 | -42.5 ± 0.5 |  |
| CC(=O)/C=C/C(=O)C1CC=CO1 | -10.2 ± 0.5 | addition |
| CC(=O)CC(=C=O)C1C=CCO1 | -3.3 ± 0.5 | addition |

From C=CC(=C)OC.C=CN(C)C

| product | reaction energy (kcal/mol) | kind |
|---|---|---|
| COC1=CCCC(N(C)C)C1 | -37.8 ± 0.8 | [4+2] cycloaddition |

From CCBOC.O=C=C(F)NCl

| product | reaction energy (kcal/mol) | kind |
|---|---|---|
| CCB(OC)C(F)(C=O)NCl | -43.5 ± 0.8 | addition |
| CCC(=O)C(F)(BOC)NCl | -42.4 ± 0.8 |  |
| COB[C@H](C)C(=O)[C@@H](F)NCl | -45.2 ± 0.8 | addition |
| CCBOC.F/C=N\Cl.[C-]#[O+] | -24.4 ± 0.8 | loss of carbon monoxide |

From C=[N+](C)[O-].CC(=O)C/C=C/N(C)C

| product | reaction energy (kcal/mol) | kind |
|---|---|---|
| CC(=O)C[C@H]1CN(C)O[C@@H]1N(C)C | -30.5 ± 0.9 | [3+2] cycloaddition |

From COC=C=O.F

| product | reaction energy (kcal/mol) | kind |
|---|---|---|
| COCC(=O)F | -40.5 ± 0.4 | addition |
| COCF.[C-]#[O+] | -29.4 ± 0.4 |  |
| CF.O=C=CO | +5.1 ± 0.4 |  |

From CC(C)(C)C=C=O.O=[O+][O-]

| product | reaction energy (kcal/mol) | kind |
|---|---|---|
| CC(C)(C)C1OOOC1=O | -72.5 ± 0.5 | [3+2] cycloaddition |

From CN(C)C=C=O.O=CO

| product | reaction energy (kcal/mol) | kind |
|---|---|---|
| CN(C)CC(=O)OC=O | -29.0 ± 0.6 | addition |
| CN(C)C(C=O)C(=O)O | -30.8 ± 0.6 |  |
| CN(C)CC(=O)C(=O)O | -32.5 ± 0.6 | addition |
| CN(C=C=O)CC=O.O | +9.5 ± 0.6 |  |

From C=CC(=C)C.CSC=C=O

| product | reaction energy (kcal/mol) | kind |
|---|---|---|
| C=C[C@]1(C)CC(=O)[C@H]1SC | -22.1 ± 0.7 | [2+2] cycloaddition |
| C=CC(C)COC#CSC | +19.7 ± 0.7 | addition |

From CC[C@H]1[C@@]2(C)C[C@@]12C

| product | reaction energy (kcal/mol) | kind |
|---|---|---|
| C=CC(CC)C(=C)C | -19.9 ± 0.3 |  |

From COC(CF)C(C)=O

| product | reaction energy (kcal/mol) | kind |
|---|---|---|
| C/C(O)=C/CF.C=O | +17.1 ± 0.6 | loss of formaldehyde |
| C/C(O)=C\CF.C=O | +18.6 ± 0.6 | loss of formaldehyde |
| C=C(OC)C(C)=O.F | +4.7 ± 0.6 | loss of hydrogen fluoride |
| CO/C(CF)=C(\C)O | +10.5 ± 0.6 | [1,3] hydrogen shift |
| C=C(O)C(CF)OC | +10.3 ± 0.6 | [1,3] hydrogen shift |
| COCC(F)C(C)=O | -0.3 ± 0.6 |  |
| C.COC(=C=O)CF | +33.2 ± 0.6 | loss of methane |

From CC([OH2+])C1CCC1

| product | reaction energy (kcal/mol) | kind |
|---|---|---|
| CCC[CH+]C(C)O | +18.1 ± 0.3 |  |

From CN(C)/C=C/c1ccc(F)cc1.[N-]=[N+]=N

| product | reaction energy (kcal/mol) | kind |
|---|---|---|
| CN(C)/C=C/C1=C[C@H]2N=NN[C@@]2(F)C=C1 | +1.2 ± 1.1 | [3+2] cycloaddition |